Computed reactant, transition state and product (gas phase, no zero-point energy; from a machine-learned potential, ±1.3 kcal/mol)

CC1(C)[C@H](P)[C@]1(C)O → CC(=O)C(C)(C)CP

Reactant (Å):
C 1.933 -0.117 -0.559
C 0.659 -0.187 0.248
C 0.820 -0.972 1.528
C -0.248 1.038 0.241
P -0.994 1.719 1.764
C -0.666 -0.240 -0.460
C -0.778 -0.270 -1.960
O -1.625 -1.047 0.168
H 2.741 0.272 0.062
H 2.226 -1.110 -0.905
H 1.842 0.533 -1.426
H 1.534 -0.472 2.184
H -0.120 -1.096 2.056
H 1.209 -1.967 1.304
H 0.083 1.829 -0.423
H -1.748 0.592 2.153
H -2.103 2.353 1.154
H -1.769 0.073 -2.262
H -0.044 0.374 -2.437
H -0.645 -1.287 -2.326
H -2.483 -0.631 0.047

Transition state (Å), 55.6 kcal/mol above it:
C 1.679 0.153 -0.504
C 0.287 0.057 0.122
C 0.277 -1.062 1.169
C -0.203 1.381 0.641
P -0.872 1.818 2.215
C -0.733 -0.301 -0.914
C -0.447 -0.862 -2.255
O -1.988 -0.119 -0.654
H 2.392 0.369 0.288
H 1.980 -0.773 -0.999
H 1.724 0.969 -1.225
H 0.983 -0.795 1.954
H -0.706 -1.176 1.626
H 0.580 -2.015 0.732
H 0.030 2.224 0.000
H -0.130 1.044 3.150
H -2.029 0.998 2.407
H -1.355 -0.962 -2.840
H 0.256 -0.209 -2.771
H 0.046 -1.830 -2.149
H -1.951 0.475 0.156

Product (Å), at -19.1 kcal/mol:
C 1.430 0.123 -0.224
C -0.069 0.063 0.058
C -0.373 -1.104 1.005
C -0.577 1.400 0.616
P -0.108 1.969 2.312
C -0.861 -0.238 -1.228
C -0.239 -1.151 -2.256
O -1.975 0.207 -1.398
H 1.972 0.353 0.692
H 1.808 -0.828 -0.596
H 1.665 0.896 -0.957
H 0.209 -1.009 1.920
H -1.431 -1.124 1.267
H -0.115 -2.057 0.544
H -0.279 2.201 -0.064
H 1.239 1.543 2.350
H -0.571 0.856 3.046
H -0.992 -1.415 -2.992
H 0.589 -0.643 -2.752
H 0.166 -2.051 -1.795
H -1.668 1.398 0.601

Bond lengths, start to saddle to product (Å; atoms in order): C4–C6 1.52, 2.35, 2.48; O8–H21 0.96, 1.00, 2.35; C4–H21 2.80, 2.03, 1.09